Lowest calculated barriers found (gas phase, electronic energies; products apart; closed-shell steps only; machine-learned potential, ±0.03 eV)

From COCCC(N)CON
  C=CC(N)CON.CO   activation energy 3.19 eV   ΔE = 0.74 eV  (loss of methanol)
  COC/C=C/CON.N   activation energy 3.30 eV   ΔE = 0.76 eV  (loss of ammonia)
  COCCC(N)C=O.N   activation energy 3.35 eV   ΔE = -1.39 eV  (loss of ammonia)